Calculated reactions, lowest barriers found (electronic energies, gas phase; products apart; from a machine-learned potential, ±0.6 kcal/mol)

CNC(C)([SiH3])N=C=O

| product | reaction energy (kcal/mol) | barrier (kcal/mol) | kind |
|---|---|---|---|
| C/N=C(/C)[SiH3].N=C=O | 13.5 | 27.6 | loss of isocyanic acid |
| CNC(C)=[SiH2].N=C=O | 29.4 | 39.7 | loss of isocyanic acid |
| CNC(C)=[SiH2].N#CO | 54.0 | 42.2 |  |
| C/C([SiH3])=N\C=O.C=N | 35.3 | 55.2 |  |
| CNC1(C)[SiH2]N1C=O | 11.9 | 59.3 |  |

* * *

CNCC(O)(F)CO

| product | reaction energy (kcal/mol) | barrier (kcal/mol) | kind |
|---|---|---|---|
| CNCC(=O)CO.F | 13.7 | 47.2 | loss of hydrogen fluoride |
| CN/C=C(\O)CO.F | 25.3 | 53.9 | loss of hydrogen fluoride |
| CNC/C(O)=C/O.F | 25.0 | 55.6 | loss of hydrogen fluoride |
| CN/C=C(/F)CO.O | 28.9 | 84.2 | loss of water |
| CNC/C(F)=C/O.O | 26.7 | 88.0 | loss of water |